Easiest reactions found, calculated (gas phase, electronic energies; reactants and products apart)

reaction, reaction energy, barrier (kcal/mol)
C[C@H](O)O[C@](C)(O)CO>>CC(=O)CO.CC=O.O  20.8 ± 0.4  37.6 ± 0.4
C[C@H](O)O[C@](C)(O)CO>>CC(O)(O)CO.CC=O  11.1 ± 0.4  46.3 ± 0.4
C[C@H](O)O[C@](C)(O)CO>>C.CC(O)OC(=O)CO  -2.9 ± 0.4  81.8 ± 0.4
C1=C(N2NO2)C1.NC1=COC1=O>>[NH2+]=C1C(=O)O[C@H]1[C@H]1C/C1=N/N[O-]  -76.0 ± 2.2  6.5 ± 0.8
N#C/N=c1\nc[nH]c(=O)o1>>N#C/N=c1\ncnc(O)o1  11.4 ± 0.7  48.4 ± 0.7
N#C/N=c1\nc[nH]c(=O)o1>>C#N.N#CN=C=O.N=C=O  28.3 ± 0.7  63.5 ± 0.7
N#C/N=c1\nc[nH]c(=O)o1>>N=C=NC(=O)/N=C\N=C=O  12.0 ± 0.7  65.6 ± 0.7
N#C/N=c1\nc[nH]c(=O)o1>>N#C/N=c1\[nH+][c-][nH]c(=O)o1  24.2 ± 0.7  78.1 ± 0.7